Easiest reactions found, calculated (electronic energies, gas phase; products apart; closed-shell steps only; machine-learned potential, ±0.5 kcal/mol)

product, barrier, reaction energy (kcal/mol)

Reactions of O=C1C2=CC1(P)CCO2
O=C=C1C=C(P)CCO1	7.2	-53.5
C=C.O=C1C=C(P)C1=O	16.5	-37.2
Reactions of C=CC(CON)N(C)C
C[C@@H]1NOC[C@@H]1N(C)C	83.3	-17.4
Reactions of N=C=C=C(F)CO
N=C=CC1(F)CO1	41.7	-4.8
NC1=C=C(F)CO1	54.8	-5.8
C=O.N=CC#CF	61.5	+34.3
N#C/C=C(/F)CO	70.1	-36.8
N=C1C=C(F)CO1	76.3	-42.3